Calculated barriers for different R in [R]C=C=O with methyl vinyl ether ([2+2] cycloaddition) (gas phase, no zero-point energy; relative to separate molecules; lowest routes found; from a machine-learned potential)

R = 2-oxopropyl: C=COC.CC(=O)CC=C=O → CO[C@H]1CC(=O)[C@H]1CC(C)=O

barrier, kJ/mol
C=COC.CC(=O)CC=C=O → CO[C@H]1CC(=O)[C@H]1CC(C)=O: 88 ± 2
C=COC.O=C=CO → CO[C@H]1CC(=O)[C@H]1O: 34 ± 1
C=COC.O=C=Cc1cccs1 → CO[C@H]1CC(=O)[C@H]1c1cccs1: 75 ± 4
C=COC.O=C=CB(O)O → CO[C@H]1CC(=O)[C@H]1B(O)O: 114 ± 3
C=C=O.C=COC → COC1CC(=O)C1: 85 ± 1